Lowest calculated barriers found (electronic energies, gas phase; relative to separate molecules; products apart, ions in contact; closed-shell steps only; machine-learned potential)

CC1NN1C.N=C(Br)C=S
→ CC1N(C)N1S/C=C(\N)Br: energy change -15.0 ± 0.7 kcal/mol, barrier 25.7 ± 0.7 kcal/mol  (addition)
→ CC1N=[N+]1C.N/C(Br)=C\[S-]: energy change 15.9 ± 2.1 kcal/mol, barrier 29.1 ± 2.1 kcal/mol  (hydrogen transfer between molecules)

CCc1cnn[nH]1
→ CCc1cn[nH]n1: energy change -4.2 ± 0.5 kcal/mol, barrier 48.9 ± 0.5 kcal/mol  ([1,5] hydrogen shift)
→ CCC1C=NN=N1: energy change 24.1 ± 0.5 kcal/mol, barrier 55.2 ± 0.5 kcal/mol  ([1,5] hydrogen shift)
→ C1=NNNC12CC2: energy change 46.5 ± 0.5 kcal/mol, barrier 100.2 ± 0.5 kcal/mol

CCNC(C)NOCC
→ CCNC(C)=N.CCO: energy change -33.4 ± 0.6 kcal/mol, barrier 59.5 ± 0.6 kcal/mol  (loss of ethanol)
→ CC=O.CCNC(C)N: energy change -27.0 ± 0.6 kcal/mol, barrier 74.0 ± 0.6 kcal/mol  (loss of acetaldehyde)
→ C.CC/N=C/NOCC: energy change 10.6 ± 0.6 kcal/mol, barrier 99.4 ± 0.6 kcal/mol  (loss of methane)